Reactions found by calculation (electronic energies, gas phase; reactants and products apart)

CN1NP1CC[CH:4]=[CH2:3].C[PH:2]C#[CH:1]>>CN1NP1CC[CH2:4][CH2:3][CH:1]=C=[P:2]C
broken P2-H5; formed C1-C3, H5-C4
reaction energy -28 ± 1 kcal/mol; Ea = 28 ± 1 kcal/mol

CN1NP1C[CH2:4]C=[CH2:3].CP[C:2]#[CH:1]>>CP[C:2](=[CH2:1])[CH2:3]/C=[CH:4]/CP1NN1C
broken C4-H5; formed C1-H5, C2-C3
reaction energy -37 ± 1 kcal/mol; Ea = 32 ± 1 kcal/mol

CN1NP1C[CH2:4]C=[CH2:3].CP[C:2]#[CH:1]>>CP[C:2](=[CH2:1])[CH2:3]/C=[CH:4]\CP1NN1C
broken C4-H5; formed C1-H5, C2-C3
reaction energy -35 ± 1 kcal/mol; Ea = 33 ± 1 kcal/mol

C#C[PH:1]C.CN1NP1CC[CH:3]=[CH2:2]>>C#C[P:1](C)[CH:3](CCP1NN1C)[CH3:2]
broken P1-H4; formed P1-C3, H4-C2
reaction energy -28 ± 1 kcal/mol; Ea = 62 ± 1 kcal/mol


O=C1C[CH:2]=C(C=[CH2:1])[SiH]1Br>>O=C1C[C@@H:2]2C(=C[CH2:1]2)[Si@@H]1Br
formed C1-C2
reaction energy 18 ± 1 kcal/mol; Ea = 47 ± 1 kcal/mol


C[C@@]1(F)[C@@H:1]2C[N:2]12.N=CNCPS>>CC1(F)[C-:1]2C[NH+:2]12.N=CNCPS
broken C1-H3; formed N2-H3
reaction energy 43 ± 1 kcal/mol; Ea = 43 ± 1 kcal/mol


ClC(Br)CC(=[NH:1])[OH:2]>>ClC(Br)CC([NH2:1])=[O:2]
broken O2-H3; formed N1-H3
reaction energy -12 ± 1 kcal/mol; Ea = 35 ± 1 kcal/mol

N=C(O)[CH2:1][CH:2](Cl)[Br:3]>>N=C(O)/[CH:1]=[CH:2]/Cl.[BrH:3]
broken C1-H4, C2-Br3; formed Br3-H4
reaction energy 16 ± 1 kcal/mol; Ea = 58 ± 1 kcal/mol

N=C(O)[CH2:1][CH:2](Br)[Cl:3]>>N=C(O)/[CH:1]=[CH:2]/Br.[ClH:3]
broken C1-H4, C2-Cl3; formed Cl3-H4
reaction energy 18 ± 1 kcal/mol; Ea = 63 ± 1 kcal/mol

ClC(Br)C[C:2](=[NH:1])[OH:3]>>ClC(Br)C[C:2]#[N:1].[OH2:3]
broken N1-H4, C2-O3; formed O3-H4
reaction energy 11 ± 1 kcal/mol; Ea = 66 ± 1 kcal/mol

OC(=[NH:1])[CH2:2]C(Cl)Br>>O/C([NH2:1])=[CH:2]\C(Cl)Br
broken C2-H3; formed N1-H3
reaction energy 9 ± 1 kcal/mol; Ea = 70 ± 1 kcal/mol

N=[C:1](O)[CH2:2][CH:3](Cl)[Br:4]>>N=[C:1](O)[CH:3](Cl)[CH2:2][Br:4]
broken C1-C2, C3-Br4; formed C1-C3, C2-Br4
reaction energy -1 ± 1 kcal/mol; Ea = 85 ± 1 kcal/mol


CC(/C(C)=C\C=[O:2])=[S:1]>>CC1=C(C)[S:1][O:2]C=C1
formed S1-O2
reaction energy 8 ± 1 kcal/mol; Ea = 22 ± 1 kcal/mol

CC(/C(C)=[CH:2]\C=O)=[S:1]>>CC1=C(C)[CH:2](C=O)[S:1]1
formed S1-C2
reaction energy -1 ± 1 kcal/mol; Ea = 31 ± 1 kcal/mol


C1SNSC1=[CH2:1].CC(N)ON=[CH2:2]>>CC(N)O[N-][CH2:2][CH2:1]C1=[S+]NSC1
formed C1-C2
reaction energy 24 ± 2 kcal/mol; Ea = 28 ± 1 kcal/mol